Isomers, calculated energies in kcal/mol (gas phase, electronic energies; best shapes found; ±0.6 kcal/mol)

C=C1C(=O)[C@H](C)[C@@H]1N  0.0
C[C@H]1C(=O)[C@@]2(C)N[C@@H]12  7.3
C/C=C\NC(C)=C=O  8.5
C/C=C(\O)C1(C)C=N1  20.7
CC1=C(O)[C@@]2(C)N[C@@H]12  33.0

N=C(CP)CCCS  0.0
N/C(=C/P)CCCS  0.8
NC1(CCCS)CP1  4.9
NC(C=P)CCCS  8.1